Isomers, calculated energies in kcal/mol (gas phase, electronic energies; best shapes found; machine-learned potential)

| isomer | energy |
|---|---|
| C/N=C1/CC(OP)C=N1 | 0.0 |
| CN=C=NCC(=O)CP | 9.1 ± 0.6 |
| CN=C=N[C@H](O)[C@H]1CP1 | 14.7 ± 0.6 |
| C=CC(N=C=NC)OP | 19.6 ± 0.6 |
| CN=C=NC(O)/C=C/P | 21.3 ± 0.6 |
| C/N=C/N=C\O/C=C/P | 28.8 ± 0.6 |
| CN=C=N[C@@H]1O[C@@H]1CP | 30.8 ± 0.6 |

| isomer | energy |
|---|---|
| CC[C@@H]1C(=O)N(C)C[C@@H]1Cl | 0.0 |
| CCC1=C([O-])[NH+](C)CC1Cl | 32.5 ± 0.7 |
| CC[C@H](C=O)[C@@H](Cl)/C=N/C | 32.5 ± 0.7 |
| CC[C@@H]1C(=O)[C@]1(Cl)CNC | 60.4 ± 0.7 |

| isomer | energy |
|---|---|
| CC1=C(PCl)NOC=N1 | 0.0 |
| CC1=N[C@@H]2ON[C@]12PCl | 34.4 ± 0.6 |
| CC1=[N+]=CC1(N[O-])PCl | 64.4 ± 2.1 |

| isomer | energy |
|---|---|
| CC(=O)C1=C(N)N=CC1 | 0.0 |
| CC1=NC(N)=C(C=O)C1 | 0.1 ± 0.6 |
| CC1CC(=C=O)C(N)=N1 | 12.0 ± 0.6 |
| CC1CC(=C=O)C(=N)N1 | 14.4 ± 0.6 |
| CC(CC=C=O)N=C=N | 31.7 ± 0.6 |